Calculated relative energies of isomers, kcal/mol (gas phase, no zero-point energy; best shapes found; from a machine-learned potential, ±0.6 kcal/mol)

| isomer | energy |
|---|---|
| N=C(/C=C\N)CO | 0.0 |
| N=CC(=N)CCO | 3.2 |
| N=C[C@H]1N[C@@H]1CO | 18.6 |
| N=C[CH-]/[NH+]=C/CO | 30.4 |

| isomer | energy |
|---|---|
| CC(C)[Si]1(O)CNCO1 | 0.0 |
| CC[Si]1(OC)CNCO1 | 11.9 |
| C=NC[Si](O)(CC)OC | 13.2 |
| CC[SiH](CNC=O)OC | 32.2 |